Calculated reactions and barriers (electronic energies, gas phase; relative to separate molecules; from a machine-learned potential)

reactant: ClC1([PH2:3])CCN1.FC1[CH2:1][N:2]1S
product: F[C@@H]([CH3:1])[N:2](S)[PH:3][C@@]1(Cl)CCN1
bonds: broken C1–N2, P3–H4; formed C1–H4, N2–P3
barrier: 43.1 ± 2.1 kcal/mol
reaction energy: -49.6 ± 0.8 kcal/mol

reactant: C[C:1](C1CO1)=[S:2].F/[CH:4]=C1/CC1=[O:3]
product: C[C@:1]1([C@@H]2CO2)[S:2][C@@H:4](F)C2=C(C2)[O:3]1
bonds: formed C1–O3, S2–C4
barrier: 16.1 ± 0.9 kcal/mol
reaction energy: -10.1 ± 0.8 kcal/mol

reactant: C1OC1C([CH3:1])=[S:2].F/C=C1/C[C:4]1=[O:3]
product: F/C=C1/C[C@:4]1([S:2]C([C@@H]1CO1)=[CH2:1])[OH:3]
bonds: broken C1–H5; formed S2–C4, H5–O3
barrier: 22.1 ± 0.9 kcal/mol
reaction energy: -19.0 ± 0.8 kcal/mol

reactant: C[C:1](C1CO1)=[S:2].O=C1/C(=[CH:4]\F)[CH2:3]1
product: C[C@H:1]([C@@H]1CO1)[S:2][C@@H:4](F)C1=[CH:3]C1=O
bonds: broken C3–H5; formed C1–H5, S2–C4
barrier: 25.0 ± 0.9 kcal/mol
reaction energy: -26.5 ± 0.8 kcal/mol